Isomers, calculated energies in kcal/mol (gas phase, electronic energies; best shapes found; ±0.6 kcal/mol)

CC(=N)C(C)C(N)=S  0
C/C(N)=C/CC(=N)S  14
CC(=N)[C@@H]1C[C@@]1(N)S  27
C/C(N)=C1/CC1(N)S  42
CC(=N)[C@@H]1C[C@@]1([NH3+])[S-]  42
C[C@]1(N)N[C@@]2(S)C[C@@H]12  44

C/C(N)=[N+](/[O-])C#N  0
CC(N)(C#N)N=O  0
N#CC(N)CN=O  5
CC1(C#N)NN1O  22

CO/C(=C(\C)CO)N(N)C=S  0
CO[C@@H](N(N)C=S)[C@]1(C)CO1  10
COC1=C(C)COSCN1N  19
CO/C(C(C)CO)=[N+](/[NH-])C=S  32
CO/C(C(C)CO)=[N+](\[NH-])C=S  32

O=C=NC1=NOCC1  0
C/C=C(\N=O)N=C=O  17
C=CC(N=O)N=C=O  27
O=C=NC1(N=O)CC1  27
O=C=NC1=CC[OH+][N-]1  58